[4+2] cycloaddition, calculated (gas phase, electronic energies; relative to separate molecules; ±0.9 kcal/mol)

barrier, reaction energy in kcal/mol
C=Nc1conc1C.S=C=CN(S)S>>CC1=NOC2S/C(=C/N(S)S)CN=C12  12.4  -35.0
C#CSCPO.C=C(F)C1=CC1>>OPCSC1=CCC(F)=C2CC12  28.4  -63.2
C=Nc1conc1C.S=C=CN(S)S>>C=NC1=C(C)N2O[C@H]1[C@@H](N(S)S)C2=S  31.9  -6.1
C=C1C=CN=N1.O=C1NC1Br>>Br[C@H]1N[C@]12OCC1=C[C@H]2N=N1  44.9  27.7
C#Cc1nc(O)co1.Oc1nnon1>>OC1=COC2=C=CN3ON=NC3(O)N21  41.1  31.5
CN/N=C/C#N.FC1=CCN1>>CNN1C=C=N[C@]2(F)NC[C@H]12  45.8  13.4